Calculated reaction path (gas phase, electronic energies; from a machine-learned potential, ±0.7 kcal/mol)

C[C@H]1C[C@@H](C#CC#N)N1[SiH3] → CC(CC=C=CC#N)N=[SiH2]

Start (Å)
C 1.48 -2.00 -0.18
C 0.37 -1.30 0.56
C 0.74 -0.10 1.45
C -0.44 0.65 0.79
C -0.21 2.01 0.32
C -0.01 3.13 -0.07
C 0.21 4.42 -0.51
N 0.39 5.50 -0.87
N -0.46 -0.39 -0.27
Si -1.81 -0.80 -1.26
H 2.10 -1.27 -0.70
H 2.10 -2.57 0.51
H 1.07 -2.69 -0.92
H -0.24 -2.02 1.11
H 0.68 -0.23 2.53
H 1.70 0.34 1.17
H -1.33 0.64 1.42
H -2.22 0.41 -1.99
H -2.97 -1.29 -0.47
H -1.38 -1.87 -2.17

Saddle point (Å), 44 kcal/mol above the start
C 1.16 -2.00 -0.26
C 0.27 -1.38 0.79
C 0.87 -0.20 1.56
C -0.34 0.71 1.37
C -0.18 1.91 0.70
C -0.43 2.27 -0.52
C -0.25 3.49 -1.22
N -0.12 4.47 -1.83
N -0.93 -0.66 0.30
Si -1.49 -0.37 -1.21
H 1.53 -1.24 -0.95
H 2.03 -2.47 0.22
H 0.64 -2.77 -0.83
H -0.09 -2.16 1.48
H 1.13 -0.40 2.60
H 1.74 0.21 1.05
H -1.09 0.70 2.15
H -0.90 1.44 -1.23
H -2.91 -0.04 -1.34
H -0.86 -0.96 -2.40

Product (Å), +11 kcal/mol from the start
C 1.09 -2.39 -0.01
C 0.09 -1.35 0.47
C 0.78 0.01 0.65
C -0.13 1.04 1.25
C -0.40 2.18 0.68
C -0.69 3.32 0.10
C 0.11 4.49 0.30
N 0.74 5.45 0.44
N -1.06 -1.19 -0.38
Si -1.54 -1.78 -1.77
H 1.50 -2.10 -0.98
H 1.92 -2.49 0.69
H 0.62 -3.36 -0.12
H -0.28 -1.66 1.46
H 1.65 -0.13 1.30
H 1.15 0.35 -0.32
H -0.58 0.82 2.21
H -1.53 3.41 -0.57
H -2.81 -1.30 -2.31
H -0.87 -2.78 -2.64

Changing bonds at start, saddle and product (Å; atoms numbered as listed): C4-N9 1.48, 1.82, 2.91; Si10-H18 1.47, 1.90, 5.33; C6-H18 4.00, 1.19, 1.08